Calculated reactions, lowest barriers found (gas phase, no zero-point energy; products apart, ions in contact; closed-shell steps only; machine-learned potential)

**C#CC[C@@H](Cl)[C@@H]1CO1**
1. C#CCC(Cl)C(C)=O; energy change -26.7 ± 0.6 kcal/mol; Ea = 61.6 ± 2.1 kcal/mol
2. C#CC/C(Cl)=C/CO; energy change -10.5 ± 0.6 kcal/mol; Ea = 66.0 ± 0.6 kcal/mol

**CN(C)CC(Cl)C(F)F**
1. C[N+]1(C)CC1C(F)F.[Cl-]; energy change 38.6 ± 0.6 kcal/mol; Ea = 40.4 ± 0.6 kcal/mol  (loss of chloride)
2. C=C(Cl)C(F)F.CNC; energy change 22.8 ± 0.6 kcal/mol; Ea = 57.8 ± 0.6 kcal/mol  (loss of dimethylamine)
3. CN(C)/C=C/C(F)F.Cl; energy change 10.1 ± 0.6 kcal/mol; Ea = 63.3 ± 0.6 kcal/mol  (loss of hydrogen chloride)
4. CN(C)C/C(Cl)=C\F.F; energy change 21.7 ± 0.6 kcal/mol; Ea = 74.0 ± 0.6 kcal/mol  (loss of hydrogen fluoride)
5. CN(CCl)CCC(F)F; energy change -8.1 ± 0.6 kcal/mol; Ea = 89.1 ± 0.7 kcal/mol
6. CN(C)C[C@@H](F)[C@@H](F)Cl; energy change 6.6 ± 0.6 kcal/mol; Ea = 100.2 ± 0.7 kcal/mol

**COC(Cl)CCc1ccccc1**
1. CO/C=C/Cc1ccccc1.Cl; energy change 21.4 ± 0.8 kcal/mol; Ea = 43.7 ± 0.8 kcal/mol  (loss of hydrogen chloride)
2. C.O=C(Cl)CCc1ccccc1; energy change -6.5 ± 0.8 kcal/mol; Ea = 92.3 ± 2.2 kcal/mol  (loss of methane)

**CC(C)(C)CC(Cl)OC(F)(F)F**
1. CC(C)(C)/C=C/OC(F)(F)F.Cl; energy change 17.6 ± 0.8 kcal/mol; Ea = 52.4 ± 0.8 kcal/mol  (loss of hydrogen chloride)
2. CC(C)(C)/C=C/Cl.OC(F)(F)F; energy change 14.1 ± 0.8 kcal/mol; Ea = 62.1 ± 0.8 kcal/mol
3. CC(C)(C)CC(F)OC(F)(F)Cl; energy change 7.8 ± 0.8 kcal/mol; Ea = 118.7 ± 0.9 kcal/mol

**CC(C)(C)C(Cl)C[N+](=O)[O-]**
1. C=C(Cl)C(C)(C)C.O=NO; energy change 16.6 ± 0.7 kcal/mol; Ea = 52.2 ± 0.7 kcal/mol
2. CC(C)(C)C(CCl)[N+](=O)[O-]; energy change 2.1 ± 0.7 kcal/mol; Ea = 63.2 ± 0.7 kcal/mol
3. CC(C)(C)C(Cl)/C=[N+](\[O-])O; energy change 11.2 ± 0.7 kcal/mol; Ea = 65.2 ± 0.7 kcal/mol  ([1,3] hydrogen shift)
4. CC(C)(C)C(Cl)CON=O; energy change 2.0 ± 0.7 kcal/mol; Ea = 65.4 ± 0.7 kcal/mol  ([1,2] shift of a group)

**CS(=O)(=O)C(Cl)CBr**
1. CS(=O)(O)=C(Cl)CBr; energy change 40.6 ± 0.6 kcal/mol; Ea = 59.8 ± 0.6 kcal/mol  ([1,3] hydrogen shift)
2. C=S(=O)(O)C(Cl)CBr; energy change 45.4 ± 0.6 kcal/mol; Ea = 63.6 ± 0.6 kcal/mol  ([1,3] hydrogen shift)
3. Br.C=C(Cl)S(C)(=O)=O; energy change 20.6 ± 0.6 kcal/mol; Ea = 64.3 ± 0.6 kcal/mol  (loss of hydrogen bromide)
4. CS(=O)(=O)CC(Cl)Br; energy change 0.1 ± 0.6 kcal/mol; Ea = 64.7 ± 2.1 kcal/mol
5. CS(=O)(=O)/C=C\Br.Cl; energy change 21.5 ± 0.6 kcal/mol; Ea = 71.8 ± 0.6 kcal/mol  (loss of hydrogen chloride)
6. CS(=O)(=O)/C=C/Br.Cl; energy change 18.0 ± 0.6 kcal/mol; Ea = 72.7 ± 0.6 kcal/mol  (loss of hydrogen chloride)

**[SiH3]CC(Cl)c1ccc(Cl)cc1**
1. ClC1=C[C@@H]2[SiH2]C[C@H](Cl)C2=CC1; energy change 9.9 ± 0.8 kcal/mol; Ea = 65.2 ± 0.8 kcal/mol
2. ClC1=CCC2=C[C@@H]1[SiH2]C[C@H]2Cl; energy change 42.9 ± 0.8 kcal/mol; Ea = 70.2 ± 0.8 kcal/mol
3. C=[SiH2].Cl/C=C1/C=CC(Cl)=CC1; energy change 71.8 ± 0.8 kcal/mol; Ea = 83.1 ± 0.8 kcal/mol
4. [SiH3][C@@H]1[C@H](Cl)[C@]12C=C[C@@H](Cl)C=C2; energy change 40.1 ± 0.8 kcal/mol; Ea = 88.0 ± 0.8 kcal/mol
5. [SiH3]CC(Cl)=C1C=CC(Cl)C=C1; energy change 24.6 ± 0.8 kcal/mol; Ea = 96.2 ± 0.8 kcal/mol  ([1,5] hydrogen shift)

**CN(C)C(Cl)CCCO**
1. C=CCC(Cl)N(C)C.O; energy change 12.2 ± 0.6 kcal/mol; Ea = 72.3 ± 0.6 kcal/mol  (loss of water)
2. C[NH+](C)/C=C/CCO.[Cl-]; energy change 30.2 ± 0.6 kcal/mol; Ea = 73.0 ± 0.6 kcal/mol  (loss of chloride)
3. C[C@@H](O)C[C@H](Cl)N(C)C; energy change -3.9 ± 0.6 kcal/mol; Ea = 99.0 ± 0.6 kcal/mol

**CC(Cl)Oc1ccccc1**
1. C=COc1ccccc1.Cl; energy change 22.0 ± 0.7 kcal/mol; Ea = 43.0 ± 0.7 kcal/mol  (loss of hydrogen chloride)
2. C=CCl.O=C1C=CC=CC1; energy change 39.6 ± 0.7 kcal/mol; Ea = 63.1 ± 0.7 kcal/mol
3. Cl[C@@H]1C[C@@H]2C=CCC=C2O1; energy change 20.0 ± 0.7 kcal/mol; Ea = 105.9 ± 0.7 kcal/mol

**N#C[C@@H](Cl)C[C@H]1CO1**
1. N#CC(Cl)/C=C/CO; energy change -8.1 ± 0.6 kcal/mol; Ea = 63.5 ± 0.6 kcal/mol
2. Cl.N#C/C=C/C1CO1; energy change 12.4 ± 0.6 kcal/mol; Ea = 64.2 ± 0.6 kcal/mol  (loss of hydrogen chloride)
3. CC(=O)CC(Cl)C#N; energy change -28.0 ± 0.6 kcal/mol; Ea = 65.3 ± 2.1 kcal/mol
4. N#C[C@@]1(Cl)C[C@H]1CO; energy change -4.8 ± 0.6 kcal/mol; Ea = 73.0 ± 2.1 kcal/mol
5. C=C1CO1.N=C=CCl; energy change 59.5 ± 0.6 kcal/mol; Ea = 85.3 ± 0.6 kcal/mol

**N#Cc1ccc(CC(Cl)C2CC2)cc1**
1. Cl.N#Cc1ccc(/C=C/C2CC2)cc1; energy change 17.4 ± 1.0 kcal/mol; Ea = 53.1 ± 1.0 kcal/mol  (loss of hydrogen chloride)
2. C=CCC(Cl)Cc1ccc(C#N)cc1; energy change -4.9 ± 1.0 kcal/mol; Ea = 69.8 ± 1.0 kcal/mol
3. N#CC1=C[C@@H]2C(=CC1)C[C@H](Cl)C21CC1; energy change 19.3 ± 1.0 kcal/mol; Ea = 97.7 ± 1.0 kcal/mol

**ClCC(Cl)c1cccs1**
1. Cl.Cl/C=C\c1cccs1; energy change 13.9 ± 0.6 kcal/mol; Ea = 49.2 ± 0.7 kcal/mol  (loss of hydrogen chloride)
2. Cl[C@@H]1[C@H](Cl)[C@]12C=CCS2; energy change 32.3 ± 0.6 kcal/mol; Ea = 87.9 ± 0.7 kcal/mol